Easiest reactions found, calculated (gas phase, electronic energies; reactants and products apart)

reaction, barrier, reaction energy (kJ/mol)
CC(C=N)N=O.FC1(Cl)CN1>>C/C(C=N)=N\O.FC1(Cl)CN1,110 ± 3,-93 ± 3
CC(C=N)N=O.FC1(Cl)CN1>>C/C=N/O.N=CN1CC1(F)Cl,181 ± 3,-69 ± 3
C[C@H]1C[C@](C)(S)O1>>CC(=S)CC(C)O,141 ± 2,-37 ± 2
C[C@H]1C[C@](C)(S)O1>>CC(=S)OC(C)C,298 ± 2,-66 ± 2
C[C@H]1C[C@](C)(S)O1>>C.CC1CC(=S)O1,366 ± 9,27 ± 2